Computed reactant, transition state and product (electronic energies, gas phase; from a machine-learned potential, ±3 kJ/mol)

CC1(O)C(=O)NC[SiH2]C1=S → CC1(O)C(=S)[SiH2]CN=C1O ([1,3] hydrogen shift)

Reactant (Å):
C 0.54 -1.79 1.48
C 0.27 -0.72 0.46
O 0.42 -1.21 -0.88
C -1.18 -0.18 0.61
O -1.93 -0.63 1.46
N -1.57 0.80 -0.24
C -0.86 1.33 -1.41
Si 0.97 1.60 -0.99
C 1.20 0.48 0.50
S 2.17 0.84 1.74
H -0.16 -2.61 1.35
H 0.43 -1.40 2.49
H 1.56 -2.15 1.35
H -0.12 -2.00 -0.97
H -2.55 1.04 -0.14
H -1.31 2.29 -1.66
H -0.96 0.67 -2.27
H 1.84 1.23 -2.12
H 1.23 2.99 -0.59

Transition state (Å), 186 kJ/mol above it:
C 0.49 -1.73 1.55
C 0.29 -0.73 0.44
O 0.52 -1.30 -0.85
C -1.11 -0.14 0.44
O -2.06 -0.50 1.23
N -1.57 0.78 -0.36
C -0.86 1.41 -1.47
Si 0.97 1.63 -1.03
C 1.23 0.48 0.44
S 2.30 0.78 1.62
H -0.22 -2.55 1.43
H 0.32 -1.27 2.51
H 1.51 -2.12 1.50
H -0.06 -2.06 -0.95
H -2.58 0.42 0.44
H -1.32 2.38 -1.65
H -0.98 0.82 -2.37
H 1.86 1.26 -2.15
H 1.26 3.01 -0.59

Product (Å), at 53 kJ/mol:
C 0.41 -1.73 1.43
C 0.24 -0.67 0.37
O 0.49 -1.21 -0.93
C -1.14 0.01 0.38
O -1.92 -0.40 1.41
N -1.58 0.87 -0.43
C -0.76 1.36 -1.54
Si 1.04 1.64 -1.04
C 1.23 0.50 0.45
S 2.21 0.77 1.70
H -0.32 -2.52 1.28
H 0.26 -1.32 2.43
H 1.41 -2.14 1.37
H -0.14 -1.92 -1.08
H -2.73 0.11 1.33
H -1.21 2.28 -1.90
H -0.79 0.64 -2.36
H 2.00 1.29 -2.10
H 1.28 3.03 -0.59

Changing bonds at start, saddle and product (Å; atoms numbered as listed): N6–H15 1.01, 1.34, 2.23; O5–H15 2.39, 1.32, 0.97